Calculated barriers (electronic energies, gas phase; machine-learned potential, ±2 kJ/mol)

product, barrier (kJ/mol)

**N/C=[B-]1/C=[NH+]CN1**
C=[NH+]/[B-](C=N)=C\N	95
N/C=[B-]1/C=NC[NH2+]1	248
[NH3+]/C=[B-]1/C=NCN1	261